Isomers, calculated energies in kcal/mol (gas phase, electronic energies; best shapes found; from a machine-learned potential)

CC(C#N)(CN)CCl  0.0
CC(Cl)(C#N)CCN  4.5 ± 0.6
CC1(CCl)CNC1=N  12.8 ± 0.6
N=C1CC1(CN)CCl  37.2 ± 0.6
CC1(CCl)[C]NNC1  55.5 ± 0.6

---

C/C=C(\O)C=O  0.0
CC1OCC1=O  17.7 ± 0.3
CCOC=C=O  32.0 ± 0.3
CC1OC=C1O  36.9 ± 0.3
CC1=[O+][CH-]C1O  82.7 ± 2.0